Isomers, calculated energies in kJ/mol (gas phase, electronic energies; best shapes found; ±3 kJ/mol)

isomer,energy
CNCCC(F)(Br)C(=O)F,0
F[C@@H]1OCNCC[C@@]1(F)Br,24
C=NCC[C@@](F)(Br)[C@@H](O)F,37
CN1CC[C@@](F)(Br)[C@H](F)O1,134
CN1C[C@@H](Br)[C@@H](F)[C@H](F)O1,135